Computed reactions, easiest found (gas phase, no zero-point energy; products apart; ±3 kJ/mol)

# C=CC(=N)OCC(=O)F
* C=CC1=NC(O)(F)CO1, activation energy 179 kJ/mol, ΔE -17 kJ/mol
* C=CC#N.O=C(F)CO, activation energy 267 kJ/mol, ΔE 48 kJ/mol
* FC12COC(=CCO1)N2, activation energy 280 kJ/mol, ΔE 218 kJ/mol
* C=C=C1NC(O)(F)CO1, activation energy 282 kJ/mol, ΔE 132 kJ/mol
* C=CC(=N)OC=C=O.F, activation energy 293 kJ/mol, ΔE 175 kJ/mol  (loss of hydrogen fluoride)
* C=CC(=N)O/C=C(/O)F, activation energy 338 kJ/mol, ΔE 117 kJ/mol  ([1,3] hydrogen shift)
* C=C.N#COCC(=O)F, activation energy 442 kJ/mol, ΔE 150 kJ/mol  (loss of ethylene)
# C=C=NC(=O)Cl
* C=C(Cl)N=C=O, activation energy 117 kJ/mol, ΔE -79 kJ/mol  ([1,3] shift of a group)
* C#C/N=C(\O)Cl, activation energy 175 kJ/mol, ΔE 77 kJ/mol  ([1,5] hydrogen shift)
* C#CN=C=O.Cl, activation energy 190 kJ/mol, ΔE 75 kJ/mol  (loss of hydrogen chloride)
* N#CCC(=O)Cl, activation energy 237 kJ/mol, ΔE -107 kJ/mol  ([1,3] shift of a group)
* C=C1C(=O)N1Cl, activation energy 282 kJ/mol, ΔE 213 kJ/mol